Calculated reactions (electronic energies, gas phase; relative to the pair in contact; closed-shell steps only; from a machine-learned potential, ±3 kJ/mol)

C=[O+]C.N#CCC#N

| product | barrier (kJ/mol) |
|---|---|
| COC[N+]#CCC#N | 3 |
| C[OH+]CN=C=CC#N | 166 |
| C=O.C[N+]#CCC#N | 224 |
| C/[O+]=C\N=C\CC#N | 244 |
| C/[O+]=C\N=C/CC#N | 248 |

CS(=O)C#N.[OH-]

| product | barrier (kJ/mol) |
|---|---|
| C=S([O-])C#N.O | 24 |
| C#N.CS(=O)[O-] | 82 |

N#Cc1ccncc1.[OH-]

| product | barrier (kJ/mol) |
|---|---|
| N#CC1=C=C[N-]C=C1.O | 1 |

N#C[N+](=O)[O-].[Br-]

| product | barrier (kJ/mol) |
|---|---|
| N#CBr.O=N[O-] | 52 |

N#COc1ccccc1.[Br-]

| product | barrier (kJ/mol) |
|---|---|
| Brc1ccccc1.N#C[O-] | 113 |
| N#CBr.[O-]c1ccccc1 | 119 |

N#Cc1ccc(N)cc1.[NH4+]

| product | barrier (kJ/mol) |
|---|---|
| N.N#Cc1ccc([NH3+])cc1 | 6 |

C[O-].N#Cc1ccc(C#N)cc1

| product | barrier (kJ/mol) |
|---|---|
| CO.N#Cc1[c-]cc(C#N)cc1 | 2 |

CC#[O+].N#CC(F)(F)F

| product | barrier (kJ/mol) |
|---|---|
| O=CC[N+]#CC(F)(F)F | 265 |
| C=C(O)[N+]#CC(F)(F)F | 406 |